Calculated reaction energies (electronic energies, gas phase; relative to separate molecules; ±0.5 kcal/mol)

reaction, reaction energy (kcal/mol)
CSC1=CCC1.P>>CSC1(P)CCC1,-24.8
CSC1=CCC1.P>>CS[C@@H]1CC[C@H]1P,-24.9
CP(C)C1=CCC1.P>>CP(C)C1(P)CCC1,-26.6
CP(C)C1=CCC1.P>>CP(C)[C@@H]1CC[C@H]1P,-26.7